Calculated relative energies of isomers, kJ/mol (gas phase, no zero-point energy; best shapes found; ±2 kJ/mol)

CS(=O)C1C=CC=C1 < CS(=O)/C=C1/C=CC1 < CS(=O)C1C2C=CC21 < C[S+]1[CH-]C2C=CC2O1 < [CH2-][S+](O)C1C2C=CC21 < C[S+](O)/C=C1\C=C[CH-]1 < C[S+](O)[C-]1C2C=CC12
0, 120, 200, 228, 324, 341, 353

CCC(C)(C)C(C)=S < CCC(C)(C)C1CS1 < C=C(S)C(C)(C)CC < CC[C@@]1(C)C[C@@]1(C)S
0, 6, 17, 43